Calculated barriers (gas phase, electronic energies)

CNC1(CO)CC1

| product | barrier (kcal/mol) |
|---|---|
| CCC1(NC)CO1 | 49 ± 1 |
| CC/C(CO)=N/C | 61 ± 1 |
| C=CC(CO)NC | 66 ± 1 |
| C=[NH+][C-](CC)CO | 74 ± 1 |
| CN.OC=C1CC1 | 115 ± 1 |

NC(N=C=O)OC=O

| product | barrier (kcal/mol) |
|---|---|
| N/C=N/C(=O)OC=O | 19 ± 1 |
| N#CO.N=COC=O | 36 ± 1 |
| N#COC=O.NC=O | 39 ± 1 |
| NC=O.O=C=NC=O | 39 ± 1 |
| N/C=N/C=O.O=C=O | 41 ± 1 |
| N=C=O.N=COC=O | 43 ± 1 |

C=CC(N)C(=O)N=S

| product | barrier (kcal/mol) |
|---|---|
| N/C=C/CSN=C=O | 10 ± 2 |
| C=CC=[NH2+].O=C=N[S-] | 15 ± 2 |
| C=C[C@H](N)[C@@]12N=S1O2 | 30 ± 2 |

O=C1COC1CCl

| product | barrier (kcal/mol) |
|---|---|
| C=COCC(=O)Cl | 50 ± 1 |
| O=C1COC(Cl)C1 | 60 ± 1 |
| C=C1OCC1=O.Cl | 65 ± 1 |
| O=C(/C=C/Cl)CO | 66 ± 1 |
| O=C(/C=C\Cl)CO | 67 ± 1 |
| O=C[C@H]1O[C@H]1CCl | 76 ± 1 |
| OC1=C(CCl)OC1 | 80 ± 1 |
| OC1=COC1CCl | 81 ± 1 |
| O=CCCl.[C]1CO1 | 85 ± 1 |
| C=O.ClCC1[C]O1 | 87 ± 1 |